Substituent effects on [R]C(=C)C with methoxide (hydrogen transfer between molecules), computed (gas phase, no zero-point energy; relative to the pair in contact; products in contact; lowest routes found; machine-learned potential)

R = 4-chlorophenyl: C=C(C)c1ccc(Cl)cc1.C[O-] → C=C([CH2-])c1ccc(Cl)cc1.CO

| R | barrier (eV) | reaction energy (eV) |
|---|---|---|
| bromo | 0.33 ± 0.02 | 0.00 ± 0.02 |
| 4-chlorophenyl | 0.35 ± 0.04 | +0.17 ± 0.04 |
| 4-pyridyl | 0.30 ± 0.03 | +0.11 ± 0.03 |
| 4-methylphenyl | 0.35 ± 0.02 | +0.25 ± 0.02 |
| 2-oxopropyl | 0.49 ± 0.02 | +0.40 ± 0.02 |
| H | 0.23 ± 0.01 | +0.07 ± 0.01 |
| difluoromethyl | 0.51 ± 0.02 | +0.23 ± 0.02 |